Computed reactions, easiest found (electronic energies, gas phase; products apart; closed-shell steps only)

**C#CCCCl**
1. C#CC=C.Cl; Ea = 62.5 ± 0.3 kcal/mol; energy change +17.2 ± 0.3 kcal/mol  (loss of hydrogen chloride)
2. ClC=C1CC1; Ea = 79.0 ± 0.4 kcal/mol; energy change +5.3 ± 0.3 kcal/mol
3. C=C=CCCl; Ea = 79.3 ± 2.0 kcal/mol; energy change 0.0 ± 0.3 kcal/mol  ([1,3] shift of a group)
4. C=C1CC1Cl; Ea = 79.3 ± 2.0 kcal/mol; energy change +7.5 ± 0.3 kcal/mol
5. C#CC(C)Cl; Ea = 79.7 ± 0.4 kcal/mol; energy change +1.4 ± 0.3 kcal/mol

**CC(C)(C)CC#CC1CCC1**
1. C=C(C)C.C=C=CC1CCC1; Ea = 64.9 ± 0.5 kcal/mol; energy change +27.1 ± 0.5 kcal/mol

**CS(=O)CC#CCF**
1. C=C=C(CF)OSC; Ea = 24.7 ± 0.6 kcal/mol; energy change +3.3 ± 0.6 kcal/mol  ([2,3] sigmatropic shift)
2. C=C=CCF.C=S=O; Ea = 40.7 ± 0.6 kcal/mol; energy change +15.3 ± 0.6 kcal/mol
3. C[S+](O)[CH-]C#CCF; Ea = 46.2 ± 0.6 kcal/mol; energy change +20.5 ± 0.6 kcal/mol  ([1,3] hydrogen shift)
4. [CH2-][S+](O)CC#CCF; Ea = 52.4 ± 0.6 kcal/mol; energy change +29.8 ± 0.6 kcal/mol  ([1,3] hydrogen shift)
5. C=C=C=CS(C)=O.F; Ea = 73.2 ± 0.6 kcal/mol; energy change +19.7 ± 0.6 kcal/mol  (loss of hydrogen fluoride)
6. CS/C=C\C(=O)CF; Ea = 77.5 ± 0.6 kcal/mol; energy change -43.2 ± 0.6 kcal/mol
7. [CH2-][S+]1CC=C(CF)O1; Ea = 78.8 ± 0.6 kcal/mol; energy change -3.3 ± 0.6 kcal/mol

**CSCC#CC(=O)O**
1. C=C=CC(=O)O.C=S; Ea = 41.9 ± 0.6 kcal/mol; energy change +21.3 ± 0.6 kcal/mol
2. CSC=C=C=C(O)O; Ea = 62.0 ± 0.6 kcal/mol; energy change +29.1 ± 0.6 kcal/mol  ([1,5] hydrogen shift)
3. CSCC(O)=C=C=O; Ea = 67.3 ± 0.6 kcal/mol; energy change +6.8 ± 0.6 kcal/mol  ([1,3] shift of a group)
4. CSC=C=C=C=O.O; Ea = 76.2 ± 0.6 kcal/mol; energy change +36.5 ± 0.6 kcal/mol  (loss of water)

**CC#CCCO**
1. C=C=CC.C=O; Ea = 48.8 ± 0.2 kcal/mol; energy change +23.1 ± 0.2 kcal/mol  (loss of formaldehyde)
2. C=CC#CC.O; Ea = 68.7 ± 0.2 kcal/mol; energy change +11.4 ± 0.2 kcal/mol  (loss of water)
3. C=C=C(C)CO; Ea = 74.9 ± 0.2 kcal/mol; energy change +2.5 ± 0.2 kcal/mol  ([1,3] shift of a group)
4. CC(O)=C1CC1; Ea = 79.8 ± 0.3 kcal/mol; energy change +1.5 ± 0.2 kcal/mol
5. C/C=C1\CCO1; Ea = 81.2 ± 0.3 kcal/mol; energy change -2.9 ± 0.2 kcal/mol
6. CC1=CC1CO; Ea = 82.3 ± 0.2 kcal/mol; energy change +21.6 ± 0.2 kcal/mol
7. C=C=C=CCO.[H][H]; Ea = 91.2 ± 0.2 kcal/mol; energy change +48.2 ± 0.2 kcal/mol  (loss of hydrogen)
8. C=O.CC#CC; Ea = 93.8 ± 0.3 kcal/mol; energy change +19.1 ± 0.2 kcal/mol  (loss of formaldehyde)

**O=CC#CCC(F)F**
1. OC=C=C=CC(F)F; Ea = 62.3 ± 0.6 kcal/mol; energy change +14.0 ± 0.6 kcal/mol  ([1,5] hydrogen shift)
2. F.O=CC#C/C=C/F; Ea = 66.0 ± 0.6 kcal/mol; energy change +18.4 ± 0.6 kcal/mol  (loss of hydrogen fluoride)
3. F.O=CC#C/C=C\F; Ea = 66.5 ± 0.6 kcal/mol; energy change +18.6 ± 0.6 kcal/mol  (loss of hydrogen fluoride)
4. O=C=C/C=C\C(F)F; Ea = 74.6 ± 0.6 kcal/mol; energy change -15.5 ± 0.6 kcal/mol
5. O=CC1=CC1C(F)F; Ea = 75.7 ± 0.6 kcal/mol; energy change +17.8 ± 0.6 kcal/mol
6. C#CCC(F)F.[C-]#[O+]; Ea = 80.6 ± 0.6 kcal/mol; energy change -1.1 ± 0.6 kcal/mol  (loss of carbon monoxide)
7. OC=C=C1CC1(F)F; Ea = 88.6 ± 0.6 kcal/mol; energy change +33.2 ± 0.6 kcal/mol